Addition, calculated barrier and reaction energy (electronic energies, gas phase; relative to the pair in contact; from a machine-learned potential)

barrier, reaction energy in kcal/mol
- C=[N+]([O-])[O-].FCCN=C=S → O=[N+]([O-])C/C([S-])=N\CCF: 9.4 ± 0.7, -13.8 ± 0.7
- CSC=[NH2+].N → CSC(N)[NH3+]: 9.3 ± 0.4, 4.4 ± 0.4
- C=[N+]([O-])[O-].N#CCC=[N+]=[N-] → N#CCC=[N+]=NCN([O-])[O-]: 17.7 ± 0.7, -16.6 ± 0.7
- C=[N+]([O-])[O-].FCCN=C=S → C=[N+]([O-])O/C([S-])=N\CCF: 6.8 ± 0.7, 3.5 ± 0.7
- C=[N+]([O-])[O-].NCc1cccs1 → NCC1=[S+]C(CN([O-])[O-])C=C1: 23.5 ± 0.8, 19.3 ± 0.8